Computed reactions, easiest found (electronic energies, gas phase; products apart; closed-shell steps only)

# CC1=C=C(C)OC(=O)C1

| product | barrier (kcal/mol) | reaction energy (kcal/mol) |
|---|---|---|
| C=C(C)C#CC.O=C=O | 25 ± 1 | -26 ± 1 |
| C=C=O.CC#CC(C)=O | 44 ± 1 | +15 ± 1 |
| CC1=C2[C@H](C(=O)O1)[C@H]2C | 57 ± 2 | +3 ± 1 |
| Cc1cc(C)oc(=O)c1 | 65 ± 1 | -55 ± 1 |
| CC1=C=C(C)OC(O)=C1 | 71 ± 1 | +12 ± 1 |

* * *

# C=CC/C(=C/F)N=O

| product | barrier (kcal/mol) | reaction energy (kcal/mol) |
|---|---|---|
| C=CCC1=NOC1F | 42 ± 1 | -8 ± 1 |

* * *

# C=C1O[C@H](F)NO[C@]1(C)C=O

| product | barrier (kcal/mol) | reaction energy (kcal/mol) |
|---|---|---|
| CC(=O)C(C)(C=O)O/N=C/F | 49 ± 1 | -4 ± 1 |
| C[C@]1(C=O)ON[C@@H](F)CC1=O | 51 ± 1 | -16 ± 1 |
| C=C1O[C@](N)(F)O[C@]1(C)C=O | 79 ± 1 | -53 ± 1 |

* * *

# CC1(C(=O)Cl)C=N1

| product | barrier (kcal/mol) | reaction energy (kcal/mol) |
|---|---|---|
| CC(C#N)C(=O)Cl | 41 ± 2 | -36 ± 1 |
| [C-]#[N+]C(C)C(=O)Cl | 43 ± 1 | -14 ± 1 |
| CC1(Cl)C=NC1=O | 46 ± 1 | -10 ± 1 |
| [C-]#[N+]/C(C)=C(\O)Cl | 50 ± 1 | -2 ± 1 |